Calculated reaction path (electronic energies, gas phase; machine-learned potential, ±0.6 kcal/mol)

OC(=S)C1C=C1 → O=C(S)C1C=C1 ([1,3] hydrogen shift)

10
reactant, positions in Å
O -0.99 1.05 0.86
C 0.21 0.48 1.03
S 1.13 0.74 2.35
C 0.60 -0.38 -0.11
C 0.08 -0.08 -1.50
C -0.47 -1.09 -0.91
H -1.15 1.59 1.65
H 1.57 -0.84 0.03
H 0.20 0.58 -2.33
H -1.16 -1.91 -0.89

10
transition state, 28.9 kcal/mol above the reactant
O 0.77 1.08 1.10
C 0.06 0.03 0.98
S -0.24 -0.65 2.51
C -0.40 -0.47 -0.32
C -0.63 0.53 -1.43
C 0.44 -0.18 -1.54
H 0.66 0.71 2.39
H -1.00 -1.38 -0.27
H -1.29 1.30 -1.76
H 1.35 -0.46 -2.03

10
product, -1.9 kcal/mol relative to the reactant
O 0.89 1.29 0.84
C 0.22 0.29 0.88
S -0.18 -0.56 2.40
C -0.35 -0.39 -0.32
C -0.68 0.46 -1.52
C 0.39 -0.25 -1.63
H 0.48 0.32 3.16
H -0.92 -1.29 -0.11
H -1.38 1.18 -1.89
H 1.26 -0.57 -2.16

Bond lengths, start to saddle to product (Å; atoms in order): O1–H7 0.97, 1.35, 2.55; S3–H7 2.53, 1.64, 1.34


NC1=C(C(Cl)=C=C=O)C1 → N=C1C/C1=C(\Cl)C=C=O ([1,5] hydrogen shift)

13
reactant, positions in Å
N 0.96 1.97 -0.81
C 0.71 1.08 0.14
C 0.16 -0.04 0.57
C -0.60 -1.18 0.26
Cl -0.86 -2.24 1.63
C -1.10 -1.45 -0.96
C -1.81 -2.37 -1.53
O -2.43 -3.10 -2.20
C 0.93 0.77 1.58
H 0.60 1.83 -1.74
H 1.49 2.80 -0.62
H 1.92 0.43 1.89
H 0.39 1.34 2.33

13
transition state, 19.0 kcal/mol above the reactant
N 0.56 1.38 -0.89
C 1.00 0.84 0.19
C 0.79 -0.39 0.75
C -0.31 -1.10 0.33
Cl -1.13 -2.19 1.41
C -0.79 -0.81 -0.95
C -1.72 -1.43 -1.65
O -2.50 -1.89 -2.37
C 1.27 0.72 1.66
H -0.22 0.45 -1.30
H 0.53 2.39 -0.98
H 2.31 0.68 1.97
H 0.60 1.20 2.36

13
product, -11.1 kcal/mol relative to the reactant
N 1.24 2.18 -0.73
C 0.94 1.35 0.18
C 0.26 0.17 0.52
C -0.49 -0.87 0.16
Cl -0.96 -2.05 1.33
C -0.97 -1.08 -1.19
C -1.72 -2.13 -1.52
O -2.37 -3.02 -1.83
C 1.00 0.88 1.61
H -0.72 -0.38 -1.97
H 1.82 2.92 -0.35
H 1.93 0.45 1.97
H 0.42 1.41 2.36

Changing bonds at start, saddle and product (Å; atoms numbered as listed): N1–H10 1.00, 1.28, 3.45; C6–H10 3.77, 1.43, 1.08


CCC(=C1OCO1)C(C)Br → C=O.CCC(=C=O)C(C)Br (retro-[2+2] cycloaddition)

21
reactant, positions in Å
C 0.71 -0.10 2.36
C 0.64 0.78 1.11
C -0.07 0.18 -0.07
C -0.24 -1.12 -0.28
O 0.15 -2.25 0.41
C -0.50 -3.00 -0.62
O -0.88 -1.79 -1.30
C -0.64 1.08 -1.11
C 0.33 2.13 -1.62
Br -2.23 2.03 -0.38
H -0.29 -0.41 2.67
H 1.29 -1.00 2.18
H 1.17 0.45 3.17
H 0.11 1.70 1.36
H 1.65 1.08 0.82
H -1.36 -3.55 -0.26
H 0.19 -3.61 -1.20
H -1.06 0.51 -1.93
H 0.67 2.77 -0.81
H 1.19 1.63 -2.06
H -0.15 2.75 -2.38

21
transition state, 40.3 kcal/mol above the reactant
C 0.71 0.00 2.43
C 0.65 0.82 1.14
C -0.03 0.16 -0.02
C -0.12 -1.19 -0.15
O 0.47 -2.17 0.44
C -0.84 -3.05 -0.84
O -1.08 -1.75 -1.01
C -0.57 1.01 -1.11
C 0.40 2.04 -1.64
Br -2.18 1.98 -0.44
H -0.28 -0.33 2.72
H 1.34 -0.88 2.32
H 1.11 0.62 3.23
H 0.11 1.75 1.34
H 1.66 1.11 0.85
H -1.73 -3.66 -0.76
H 0.09 -3.49 -1.15
H -0.98 0.40 -1.91
H 0.73 2.72 -0.86
H 1.27 1.52 -2.05
H -0.06 2.63 -2.44

21
product, -1.4 kcal/mol relative to the reactant
C 1.51 0.29 2.50
C 0.97 1.08 1.32
C 0.17 0.24 0.34
C 0.11 -1.06 0.50
O 0.08 -2.22 0.65
C -1.65 -3.23 -1.77
O -1.51 -2.06 -2.05
C -0.62 0.87 -0.75
C 0.16 1.89 -1.56
Br -2.21 1.79 0.02
H 0.70 -0.16 3.07
H 2.17 -0.51 2.17
H 2.08 0.94 3.17
H 0.32 1.88 1.67
H 1.80 1.55 0.79
H -2.24 -3.90 -2.41
H -1.19 -3.66 -0.88
H -1.06 0.11 -1.39
H 0.52 2.70 -0.93
H 1.02 1.40 -2.02
H -0.47 2.31 -2.34

Changing bonds at start, saddle and product (Å; atoms numbered as listed): C4–O7 1.38, 1.41, 3.18; O5–C6 1.43, 2.02, 3.15